Isomers by computed energy, kJ/mol (gas phase, no zero-point energy; best shapes found; ±3 kJ/mol)

O=C1ON2CC12  0
O=C=CCN=O  31
OC1=C2CN2O1  244

---

C=C/N=C1\CCCC1(C)F  0
CC/N=C1\CC=CC1(C)F  9
CC/N=C1/CC=CC1(C)F  15
CC/N=C1/CC/C1=C(/C)F  98
C=C(F)C1CC/C1=N/CC  100
C=C(F)C1CC/C1=N\CC  102
C/C=N/[C@]12CC[C@H]1[C@@]2(C)F  121